Isomers, calculated energies in kcal/mol (electronic energies, gas phase; best shapes found; from a machine-learned potential)

C=C1CC[C@](N)(CC)[C@]1(C)O < C=C(CCC(N)CC)C(C)=O < C=CCCC(N)(CC)C(C)=O < CCC(=N)CC/C(C)=C(/C)O < C=C(CC)C(C)(O)C(=N)CC < C=C(CCC(=N)CC)C(C)O < C=CCCC(N)(CC)C(=C)O
0.0, 4.3 ± 0.8, 6.4 ± 0.8, 7.8 ± 0.8, 8.1 ± 0.8, 12.4 ± 0.8, 15.7 ± 0.8

---

C=C(C(O)=S)C1(F)CP1 < C=C(C(O)=S)/C(F)=C\P < O=C(S)C1=C(F)C(P)C1 < OC(=S)C1=C(F)C(P)C1
0.0, 0.1 ± 0.6, 1.5 ± 0.6, 1.8 ± 0.6

---

C=CC(CO)C(=C)OC < C=C(OC)[C@H]1CO[C@H]1C < C=COC/C=C(/C)OC < C=C(OC)[C-]1C[OH+]C1C
0.0, 6.4 ± 0.4, 7.7 ± 0.4, 87.2 ± 0.4

---

C=C/C(C)=C/CN(O)C=O < C=C/C(C)=C\CN(O)C=O < C=C=C(C)[C@H]1CN(O)[C@H]1O < C#C/C(C)=C/C(O)N(C)O
0.0, 0.5 ± 0.7, 31.6 ± 0.7, 34.8 ± 0.7

---

C=C1CCC(O)C1=C < C=C=C(C)C(O)C=C < C=C=C(C)[C@H]1O[C@H]1C
0.0, 30.6 ± 0.3, 38.4 ± 0.3

---

COC(C=O)C(C)=O < C=C(O)C(C=O)OC ≈ CO/C=C(/O)CC=O < CO[C@H]1C(=O)C[C@@H]1O
0.0, 10.2 ± 0.3, 10.2 ± 0.3, 12.0 ± 0.3